Loss of carbon monoxide, calculated (gas phase, no zero-point energy; products apart; closed-shell steps only; machine-learned potential)

(barrier, reaction energy; kcal/mol)
CC(C)P(=[NH2+])=C([O-])F → CC(C)P(N)F.[C-]#[O+]: 38 ± 1, -13 ± 1
COC(=C=O)C(C)(P)C(C)C → CO[C@H]1P[C@]1(C)C(C)C.[C-]#[O+]: 41 ± 1, -14 ± 1
O=NC(=O)CO → O=NCO.[C-]#[O+]: 44 ± 2, -3 ± 2
C=C(S)C(C)C(O)=C=O → C=C(S)C(C)C=O.[C-]#[O+]: 65 ± 1, -17 ± 1